Isomers, calculated energies in kcal/mol (gas phase, electronic energies; best shapes found; from a machine-learned potential, ±0.6 kcal/mol)

isomer,energy
C=C(O)C(=C)C(C)=N,0.0
CC(=N)C1=C(O)CC1,0.7
C=C1C(=O)CC1(C)N,3.9
CC(=N)C1(C)CC1=O,15.4

isomer,energy
CC(C)C(=N)C(C)N(C)C,0.0
C/C(=C(\N)C(C)C)N(C)C,5.0
C/C(=C(\[NH3+])[C-](C)C)N(C)C,76.3

isomer,energy
C=CCCC(=O)C=[N+]([O-])[O-],0.0
C=CCCC(=O)C([O-])N=O,12.0
C=CCC/C([O-])=C/ON=O,24.7
C=CCCC([O-])=C=[N+]([O-])O,39.8

isomer,energy
C=CC(=O)[C@]1(N)S[C@@H]1CC,0.0
C=CC(=O)C(N)(S)/C=C/C,3.5
C=CC(=O)C([NH3+])([S-])/C=C/C,14.0

isomer,energy
CCCC1(F)CCO1,0.0
CCC/C(F)=C/CO,1.4
CCC/C(F)=C\CO,3.2

isomer,energy
C=C(Cl)C(Cl)CC(=O)O,0.0
OC1(Cl)CC=C(Cl)CO1,10.1
C=CC(Cl)COC(=O)Cl,13.2
Cl[C@]12CC[C@](Cl)(OC1)O2,14.7
O=C(Cl)C/C=C(/Cl)CO,16.1
OC/C(Cl)=C\C=C(/O)Cl,29.3

isomer,energy
Cn1nccc1O,0.0
CC1C=NN=C1O,9.9
CC1=NN=CC1O,22.1
CC1(O)C=CN=N1,24.2
Cc1ccnn1O,30.7
C/C(O)=C/C=[N+]=[N-],31.0
CC(=O)/C=C\N=N,33.2

isomer,energy
CC1C(N)=CC(=O)C1(C)C,0.0
CC1(C)CC=C(N)C=C1O,16.6
C=C1C(N)C=C(O)C1(C)C,26.2
C=CC(=N)CC(O)=C(C)C,35.6
C=C/C(N)=C\C(O)=C(C)C,35.7
C=C=C(N)/C=C(/O)C(C)C,53.2

isomer,energy
ClCP1CC=CO1,0.0
ClCP1C=COC1,16.4
O=CC1CP1CCl,16.9
O=C=CCPCCl,24.0
O=CCC/P=C/Cl,24.9
O/C=C\C/P=C/Cl,32.4
O/C=C1/CP1CCl,34.1

isomer,energy
C=C(Cl)/C=N\C#CBr,0.0
CC#CN=C=C(Cl)Br,10.2
CC(Cl)=C=NC#CBr,12.8
C=C(Cl)C#[N+]/[C-]=C\Br,16.2
CC1(Cl)C#[N+][C-]=C1Br,44.6